Addition, calculated barrier and reaction energy (electronic energies, gas phase; relative to separate molecules; closed-shell steps only)

(barrier, reaction energy; kJ/mol)
C=P.O=CS → CPOC=S: 64 ± 2, -137 ± 1
O=Cc1ccccc1.O=[O+][O-] → O=C(OOO)c1ccccc1: 66 ± 9, -266 ± 2
C=P.CCC=O → C/C=C\OPC: 99 ± 2, -109 ± 2
CC(=O)NC=O.[N-]=[N+]=N → CC(O)(N=[N+]=[N-])NC=O: 120 ± 3, -8 ± 3
C=CO.O=C(O)c1ccco1 → O=CCC1CC=C(C(=O)O)O1: 142 ± 2, -55 ± 2
N#CC=O.Oc1ccccc1 → N#CC(O)Oc1ccccc1: 144 ± 3, -57 ± 3
[SiH4].c1ccc(Cc2ccco2)cc1 → [SiH3]C1(Cc2ccccc2)C=CCO1: 160 ± 4, -20 ± 4
C[Si](C)(C)c1ccco1.S → C[Si](C)(C)[C@@H]1C=C[C@@H](S)O1: 165 ± 3, 15 ± 3
CS.O=CO → CSC(O)O: 168 ± 1, 9 ± 1
C=Cc1ccco1.S → CC(S)c1ccco1: 169 ± 9, -76 ± 2
BC.COCc1ccco1 → BC[C@@H]1C=C[C@@H](COC)O1: 176 ± 3, -13 ± 3
Cl.O=Cc1cccs1 → O=C[C@@H]1C=C[C@@H](Cl)S1: 179 ± 2, 43 ± 2
C=[N+](C)[O-].CC(C)C=O → CC(C=O)CCN(C)O: 189 ± 3, -85 ± 3
C#N.FC(F)c1ccco1 → N#C[C@@H]1C=C[C@@H](C(F)F)O1: 195 ± 3, -30 ± 3
C=CO.O=CCCO → CC(O)OCCC=O: 201 ± 1, -93 ± 1
C=CC=O.CO → O/C=C\CCO: 210 ± 1, -83 ± 1
CC(=O)OC=O.c1c[nH]cn1 → CC(O)(OC=O)n1ccnc1: 224 ± 3, -33 ± 3
FC(F)(F)c1ccco1.c1ccoc1 → FC(F)(F)[C@@H]1C=C[C@@H](c2ccoc2)O1: 233 ± 4, -36 ± 4
Nc1ccccc1.O=CO → NC1=CC(C(=O)O)C=CC1: 251 ± 3, 25 ± 3
F.O=Cc1ccccc1 → O=CC1=CC=CCC1F: 263 ± 3, 81 ± 3
F.O=COc1ccccc1 → O=CO[C@H]1C=C[C@H](F)C=C1: 309 ± 3, 90 ± 3
CP(C)C=O.c1c[nH]cn1 → CP(C=O)CC1CN=CN1: 384 ± 9, -4 ± 3
C#N.O=CCc1ccccc1 → N=CC1C=CC=C=C1CC=O: 419 ± 4, 282 ± 3
C=COC.CC(C)C=O → COCCCC(C)C=O: 427 ± 2, -76 ± 2
C=COC.NCc1ccco1 → COCCc1coc(CN)c1: 436 ± 3, -90 ± 3